Lowest calculated barriers found (gas phase, no zero-point energy; relative to separate molecules; from a machine-learned potential, ±0.03 eV)

Reactions of C#[N+][O-].Clc1ccccn1
* ClC1=NC=C[C@H]2ON=C[C@@H]12, barrier 0.83 eV   ΔE -0.61 eV
* ClC1=N[C@H]2C=NO[C@H]2C=C1, barrier 0.88 eV   ΔE -0.63 eV
* [O-][N+]1=C[C@H]2C=C[C@@H]1C(Cl)=N2, barrier 1.61 eV   ΔE 0.23 eV
* [O-][N+]1=C[C@H]2C=C[C@@H]1N=C2Cl, barrier 1.65 eV   ΔE 0.17 eV
* [O-][N+]1=C[C@]2(Cl)C=C[C@H]1C=N2, barrier 1.71 eV   ΔE 0.37 eV
* Cl/C=N\Oc1ccccn1, barrier 2.34 eV   ΔE -1.22 eV